[R]C(=C)C with silane (addition): calculated barriers for 5 substituents R (gas phase, electronic energies; relative to separate molecules; closed-shell steps only; lowest routes found; ±1.8 kJ/mol)

R = 4-fluorophenyl: C=C(C)c1ccc(F)cc1.[SiH4] → CC(C)([SiH3])c1ccc(F)cc1

| R | barrier relative to R = H (kJ/mol) | reaction energy (kJ/mol) |
|---|---|---|
| vinyl | 29 | -102 |
| H | 0 | -122 |
| aminomethyl | 11 | -115 |
| 4-fluorophenyl | 20 | -107 |
| cyano | 3 | -119 |
(R = H: 226 kJ/mol)